Easiest calculated reactions found for CSC(=O)CC1CC1, by partner (gas phase, electronic energies; reactants and products apart; closed-shell steps only; from a machine-learned potential)

hydrogen bromide: CSC(O)(Br)CC1CC1, barrier 20.2 ± 0.6 kcal/mol, ΔE 1.1 ± 0.7 kcal/mol
phosphaethene: CPO/C(=C\C1CC1)SC, barrier 25.9 ± 0.7 kcal/mol, ΔE -17.4 ± 0.7 kcal/mol
methylamine: CNC(=O)CC1CC1.CS, barrier 28.8 ± 0.7 kcal/mol, ΔE -7.2 ± 0.7 kcal/mol
1-methoxybutadiene: CO[C@H]1C=CC[C@@](CC2CC2)(SC)O1, barrier 30.2 ± 1.0 kcal/mol, ΔE -13.4 ± 1.0 kcal/mol
formic acid: CSC(O)(CC1CC1)OC=O, barrier 32.9 ± 0.8 kcal/mol, ΔE 2.6 ± 0.8 kcal/mol
nitrone: CS/C(=C\C1CC1)OCN(C)O, barrier 33.1 ± 0.8 kcal/mol, ΔE 6.5 ± 0.8 kcal/mol
hydroxylamine: CS.O=C(CC1CC1)NO, barrier 34.8 ± 0.7 kcal/mol, ΔE -2.7 ± 0.7 kcal/mol
2-methoxybutadiene: C=CC(C)(OC)O/C(=C\C1CC1)SC, barrier 37.6 ± 1.0 kcal/mol, ΔE 6.5 ± 1.0 kcal/mol
hydrogen sulfide: CSC(O)(S)CC1CC1, barrier 39.4 ± 0.6 kcal/mol, ΔE 1.1 ± 0.6 kcal/mol
isoprene: CSC1(CC2CC2)CC=C(C)CO1, barrier 39.4 ± 0.9 kcal/mol, ΔE -9.8 ± 0.9 kcal/mol
imidazole: CS[C@]1(CC2CC2)O[C@H]2C=N[C@@H]1N2, barrier 41.0 ± 0.9 kcal/mol, ΔE 23.9 ± 0.9 kcal/mol
vinyl alcohol: CS/C(=C/C1CC1)OC(C)O, barrier 41.0 ± 0.8 kcal/mol, ΔE -3.4 ± 0.8 kcal/mol
hydrogen cyanide: CS/C(=C\C1CC1)OC=N, barrier 42.5 ± 0.7 kcal/mol, ΔE 12.3 ± 0.7 kcal/mol
silane: CSC(=O)CC(C)C[SiH3], barrier 67.5 ± 2.1 kcal/mol, ΔE -36.8 ± 0.6 kcal/mol
ethanol: CS[C@](O)(CC1CC1)[C@H](C)O, barrier 80.1 ± 0.8 kcal/mol, ΔE -7.3 ± 0.8 kcal/mol